Addition, calculated barrier (electronic energies, gas phase; relative to separate molecules; closed-shell steps only; from a machine-learned potential)

(barrier; kcal/mol)
CC1NC=C1F.O=c1ccnno1>>C[C@H]1N=C[C@]1(F)[C@@]1(O)C=CN=NO1  28.3 ± 0.9
CCC1=CC1=O.ClCOCCBr>>CCC1=C[C@]1(O)[C@@H](Br)COCCl  66.9 ± 0.9
C=COSCC.O=C(Cl)CC12N=S1O2>>CCSOCCO/C(Cl)=C\C12N=S1O2  44.0 ± 1.0
C=CCPNO.NC1=C(S)C1>>NC1(CCCPNO)CC1=S  28.6 ± 0.8
C=C1CC1[SiH3].CC(=S)OCN>>C[C@H](OCN)SCC1=C[C@H]1[SiH3]  50.7 ± 0.8
C=C(O)C(=S)Cl.FC1CNN1>>C[C@](O)(C(=S)Cl)N1C[C@@H](F)N1  33.1 ± 2.1
CCOc1ncon1.OC1=NNCC1>>CCOC1(OC2=NNCC2)[N-]OC=[NH+]1  49.5 ± 1.0
C=CSN=N.C[C@]1(S)C[C@@H]1Br>>C[C@@H](SN=N)S[C@@]1(C)C[C@@H]1Br  46.8 ± 2.1
N=C1CC(O)C1.S=C1C=C1>>OC1CC(=[NH+]C2C=C2[S-])C1  2.0 ± 0.7
CCC#CO.N=C(Cl)C=O>>CCC(=C=O)C(O)C(=N)Cl  2.1 ± 0.7
C=C1OC12CC2.Nc1ncsc(=O)n1>>C=C1O[C@]12C[C@@H]2[C@@H]1N=C(N)NC(=O)S1  61.6 ± 1.0
CCOc1ncon1.OC1=NNCC1>>CCOC1(N2NCCC2=O)N=CON1  23.0 ± 1.0
C=CN/N=C/O.FC1(F)NCS1>>CC(N/N=C/O)N1CSC1(F)F  32.6 ± 0.9
C=CC/N=N/C.CC1=CCC1>>C=C/C=N/N(C)[C@H]1CC[C@@H]1C  30.6 ± 0.8
CN(S)CCS.S=CCCCl>>CN(CCS)SSCCCCl  25.6 ± 2.1
C=C1C=CNO1.C=NC(N)(F)Cl>>C=C1ON=C[C@H]1N(C)[C@](N)(F)Cl  34.8 ± 0.9
C/C(O)=C/CP.C=CC(N)OCl>>C[C@](O)(/C=C/P)CC[C@@H](N)OCl  35.4 ± 0.8
CC(C)=CN=O.Cc1ncn(C)c1P>>CC1=NC(C(C)(C)/C=N/O)N(C)C1=P  16.8 ± 1.0
C=C=C=C(O)P.NOC/C=N/O>>C=C=C(C(O)=P)N(O)CCON  32.1 ± 0.9
C=C/N=C\F.CN1NCC1S>>C[C@H](/N=C\F)N1C[C@@H](S)N1C  47.0 ± 0.8
C[C@H]1N[C@H]1P.S=C/C=C1/NO1>>C[C@H]1N[C@H]1P[C@]1(CC=S)NO1  37.8 ± 0.8
C=CC(F)C=S.CC1=CCC1S>>C=C1[C@H](CC[C@@H](F)C=S)C[C@H]1S  35.9 ± 0.8
C=NC(=O)CC.CCBr>>CC/C(O)=N/CCCBr  42.8 ± 0.6
C=C(S)CCS.ClCC1C=N1>>S=C(CCS)C[C@H]1N[C@H]1CCl  16.2 ± 0.8
FC#CNCF.O=C=C(O)C=O>>O=C(C(F)=C=[NH+]CF)/C(O)=C\[O-]  10.4 ± 0.8